Loss of methane: 10 computed examples (electronic energies, gas phase; products apart; closed-shell steps only; machine-learned potential, ±2 kJ/mol)

reaction energy in kJ/mol
CCC(C(C)=O)C(O)(O)CC | C.CCC(=C=O)C(O)(O)CC | 114
C#C[C@@H]([C@H](C)O)C(C)(C)CO | C.C#CC(C=O)C(C)(C)CO | 57
C[C@@H](CC=O)[C@@](C)(N)O | C.CC(CC=O)C(N)=O | -27
CCC(C)(P)C(C)C | C.CCC(=P)C(C)C | 65
CCB(O)C(C)(C)C | C.C=C(C)B(O)CC | 72
CCC(C)(NN)C(=O)SC | C.CC/C(=N/N)C(=O)SC | 33
CC#C[SiH](OC)SC | C.CC#C[Si](=S)OC | 18
CS/C(CF)=C(/N)CCN | C.N=C(CCN)C(=S)CF | 78
CC1(C)CC(Cl)OC(C)(C)N1 | C.CC1=NC(C)(C)OC(Cl)C1 | 35
CCP(C)CCN | C.C/C=P/CCN | 102